Easiest reactions found, calculated (gas phase, electronic energies; reactants and products apart; closed-shell steps only)

**CC1=NCCP2CC2(C)C1=S**
→ CC1=N/C/C=P/C\C(C)=C\1S: barrier 56 ± 1 kcal/mol, energy change +41 ± 1 kcal/mol
→ C=C1NCCP2CC2(C)C1=S: barrier 63 ± 1 kcal/mol, energy change +4 ± 1 kcal/mol
→ CC1=NCC=PC(C)(C)C1=S: barrier 74 ± 2 kcal/mol, energy change +3 ± 1 kcal/mol
**C=CC(C)(OCS)C(=C)OC**
→ C=C(OC)/C(C)=C/C.O=CS: barrier 41 ± 1 kcal/mol, energy change -7 ± 1 kcal/mol
→ C=C=C(C)C(=C)OC.OCS: barrier 73 ± 1 kcal/mol, energy change +21 ± 1 kcal/mol
**NC#CPO.NP/N=C\F**
→ N/C=C(\PO)C(F)/N=P/N: barrier 27 ± 1 kcal/mol, energy change -48 ± 1 kcal/mol
**CCP(C)/C=C/ONC**
→ C=N.CCP(C)CC=O: barrier 32 ± 1 kcal/mol, energy change -25 ± 1 kcal/mol
→ C=N.CCP(C)/C=C/O: barrier 57 ± 1 kcal/mol, energy change -18 ± 1 kcal/mol
→ CCP(C)C=C=O.CN: barrier 73 ± 1 kcal/mol, energy change -28 ± 1 kcal/mol
**C[SiH]1CCC1=C=S**
→ C=C.C[SiH]=C=C=S: barrier 44 ± 1 kcal/mol, energy change +44 ± 1 kcal/mol
→ C[SiH2]CC=C=C=S: barrier 70 ± 1 kcal/mol, energy change +19 ± 1 kcal/mol
**CCC(C(=O)Br)=C1CC1**
→ C=C(CBr)C(=C=O)CC: barrier 34 ± 1 kcal/mol, energy change -6 ± 1 kcal/mol
→ C=C1COC(Br)=C1CC: barrier 38 ± 1 kcal/mol, energy change -8 ± 1 kcal/mol
→ Br.CCC(=C=O)C1=CC1: barrier 50 ± 1 kcal/mol, energy change +44 ± 1 kcal/mol
→ CC/C(C1=CC1)=C(/O)Br: barrier 52 ± 1 kcal/mol, energy change +32 ± 1 kcal/mol
→ C=C(C)/C(=C\C)C(=O)Br: barrier 57 ± 2 kcal/mol, energy change -17 ± 1 kcal/mol
→ CCC(Br)=C1CC1.[C-]#[O+]: barrier 63 ± 1 kcal/mol, energy change +13 ± 1 kcal/mol
→ C=C(CC)C(=C)C(=O)Br: barrier 78 ± 1 kcal/mol, energy change -13 ± 1 kcal/mol
**CC[C@H](SC#N)[C@@H](N)S**
→ CC[C@H](SC#N)[C@@H]([NH3+])[S-]: barrier 29 ± 1 kcal/mol, energy change +18 ± 1 kcal/mol
→ C/C=C\C(N)S.N=C=S: barrier 45 ± 1 kcal/mol, energy change +20 ± 1 kcal/mol
→ CC/C=C(/N)S.N=C=S: barrier 47 ± 1 kcal/mol, energy change +14 ± 1 kcal/mol
→ CC[C@@H]1SC(=N)S[C@@H]1N: barrier 54 ± 1 kcal/mol, energy change -12 ± 1 kcal/mol
→ CC/C=C(/N)S.N#CS: barrier 61 ± 1 kcal/mol, energy change +22 ± 1 kcal/mol
**C[C@H]1NO[C@](O)(CO)S1**
→ CC(NO)SC(=O)CO: barrier 45 ± 1 kcal/mol, energy change -2 ± 1 kcal/mol